Calculated reactions, lowest barriers found (electronic energies, gas phase; products apart, ions in contact)

**COCOC(C)Cl**

| product | barrier (kJ/mol) | reaction energy (kJ/mol) |
|---|---|---|
| C=COCOC.Cl | 178 ± 2 | 93 ± 2 |
| CC1COCO1.Cl | 268 ± 2 | 19 ± 2 |
| COCOCCCl | 306 ± 2 | 28 ± 2 |
| C=CCl.COCO | 334 ± 2 | 97 ± 2 |
| C=O.COC(C)Cl | 354 ± 2 | 68 ± 2 |

---

**CSCO**

| product | barrier (kJ/mol) | reaction energy (kJ/mol) |
|---|---|---|
| C=O.CS | 221 ± 1 | 82 ± 1 |
| C=S.CO | 289 ± 1 | 124 ± 1 |
| C=[OH+].C[S-] | 313 ± 8 | 309 ± 8 |
| CSC=O.[H][H] | 377 ± 1 | 73 ± 1 |
| C.O=CS | 381 ± 8 | 14 ± 1 |

---

**C=C(/C(O)=N/C)C(C)(C)PO**

| product | barrier (kJ/mol) | reaction energy (kJ/mol) |
|---|---|---|
| C/N=C(\O)C(C)=C(C)C.O=P | 157 ± 3 | 117 ± 3 |
| C=C1[C-](O)[N+](C)=[PH](O)C1(C)C | 190 ± 3 | 185 ± 3 |
| C=C1/C(=N/C)OPC1(C)C.O | 201 ± 3 | 15 ± 3 |
| C=CC(C)(C)PO.CN=C=O | 347 ± 3 | 26 ± 3 |